Calculated reaction energies (gas phase, no zero-point energy; relative to separate molecules; products apart, ions in contact; closed-shell steps only; machine-learned potential, ±0.03 eV)

Reactant: CN(C)C(=S)CCc1ccccc1
Product: C=C1C=CC=CC1SC(=C)N(C)C
Reaction energy: 2.10 eV

Reactant: COC(=S)Cc1ccco1
Product: CO/C(S)=C\c1ccco1
Reaction energy: 0.55 eV

Reactant: COC(=S)Cc1ccco1
Product: COC1=C[C@H]2OC=C[C@H]2S1
Reaction energy: 0.54 eV

Reactant: COC(=S)Cc1ccco1
Product: CO.S=C=Cc1ccco1
Reaction energy: 1.40 eV

Reactant: COC(=S)Cc1ccco1
Product: C=O.S=CCc1ccco1
Reaction energy: 1.21 eV

Reactant: COC(=S)Cc1ccco1
Product: C=C=CC(=O)CC(=S)OC
Reaction energy: 1.11 eV

Reactant: COC(=S)Cc1ccco1
Product: COC(=S)C=C=C/C=C\O
Reaction energy: 1.50 eV

Reactant: COC(=S)Cc1ccco1
Product: COC(=S)/C=C1\C=CCO1
Reaction energy: 0.33 eV

Reactant: COC(=S)Cc1ccco1
Product: S=C1C[C@H]2C=C[C@H](CO1)O2
Reaction energy: 3.16 eV

Reactant: FCC#CBr.SC1(S)CNC1
Product: FC/[C-]=C(\Br)[NH+]1CC(S)(S)C1
Reaction energy: 0.30 eV

Reactant: F[SiH2]C1CC1.NC1C[SiH2]C1
Product: F[SiH](NC1C[SiH2]C1)C1CC1.[H][H]
Reaction energy: -0.65 eV

Reactant: F[SiH2]C1CC1.NC1C[SiH2]C1
Product: N[C@H](C[SiH3])C[Si@H](F)C1CC1
Reaction energy: -1.18 eV

Reactant: C=NC(=O)C(=O)O
Product: C=N[C]O.O=C=O
Reaction energy: 1.23 eV

Reactant: C=NC(=O)C(=O)O
Product: O=C=NCO.[C-]#[O+]
Reaction energy: 0.05 eV

Reactant: C=NC(=O)C(=O)O
Product: CN=C=O.O=C=O
Reaction energy: -1.19 eV

Reactant: C=NC(=O)C(=O)O
Product: C=NC=O.O=C=O
Reaction energy: -0.32 eV

Reactant: O=C(O)CC(=S)CC1CC1
Product: O=C(O)/C=C(\S)CC1CC1
Reaction energy: -0.14 eV

Reactant: O=C(O)CC(=S)CC1CC1
Product: O=C(O)C/C(S)=C\C1CC1
Reaction energy: 0.13 eV

Reactant: O=C(O)CC(=S)CC1CC1
Product: C=C(C)CC(=S)CC(=O)O
Reaction energy: -0.32 eV

Reactant: O=C(O)CC(=S)CC1CC1
Product: CC(=S)CC1CC1.O=C=O
Reaction energy: -0.29 eV

Reactant: O=C(O)CC(=S)CC1CC1
Product: OC1C/C(=C\C2CC2)SO1
Reaction energy: 1.31 eV

Reactant: C=CC(=O)C(C)=N
Product: CC#N.CC=C=O
Reaction energy: 0.31 eV

Reactant: C=CC(=O)C(C)=N
Product: CC(=N)C1=CCO1
Reaction energy: 0.97 eV

Reactant: C=CC(=O)C(C)=N
Product: C=CC1(O)N=C1C
Reaction energy: 1.12 eV

Reactant: C=CC(=O)C(C)=N
Product: C=CC(=O)C(=C)N
Reaction energy: 0.04 eV

Reactant: C=CC(=O)C(C)=N
Product: CC1=NC(C)C1=O
Reaction energy: 0.16 eV

Reactant: C=CC(=O)C(C)=N
Product: CC1=NCCC1=O
Reaction energy: -0.82 eV

Reactant: C=CC(=O)C(C)=N
Product: C.C=CC(=O)C#N
Reaction energy: 0.38 eV

Reactant: C[C@H](F)[C@@](C)(O)C=O
Product: C[C@H](F)[C@@]1(C)O[C@H]1O
Reaction energy: 0.71 eV

Reactant: C[C@H](F)[C@@](C)(O)C=O
Product: C=CC(C)(O)C=O.F
Reaction energy: 0.73 eV

Reactant: C[C@H](F)[C@@](C)(O)C=O
Product: C/C(F)=C(/C)C=O.O
Reaction energy: 0.46 eV

Reactant: C[C@H](F)[C@@](C)(O)C=O
Product: CC(=C=O)C(C)F.O
Reaction energy: 0.69 eV

Reactant: CC(=S)C1CCC1
Product: C[C@]12CCC[C@H]1S2
Reaction energy: -1.11 eV

Reactant: CC(=S)C1CCC1
Product: CC(S)=C1CCC1
Reaction energy: 0.04 eV

Reactant: CC(=S)C1CCC1
Product: C=C(S)C1CCC1
Reaction energy: 0.11 eV

Reactant: CN[C@]1(Cl)CC[C@@](C)(F)N1
Product: CNC1=[NH+]C(C)(F)CC1.[Cl-]
Reaction energy: -0.50 eV

Reactant: CN[C@]1(Cl)CC[C@@](C)(F)N1
Product: C=C1CCC(Cl)(NC)N1.F
Reaction energy: 0.89 eV

Reactant: CN[C@]1(Cl)CC[C@@](C)(F)N1
Product: CNC1(Cl)CCC(C)=N1.F
Reaction energy: 0.45 eV

Reactant: C=CCC(=S)CC1CO1
Product: C1=C[C@H](C[C@H]2CO2)SC1
Reaction energy: -0.69 eV

Reactant: C=CCC(=S)CC1CO1
Product: C=CCC(=S)/C=C\CO
Reaction energy: -0.48 eV

Reactant: C=CCC(=S)CC1CO1
Product: C=CCC(=S)/C=C/CO
Reaction energy: -0.55 eV

Reactant: C=CCC(=S)CC1CO1
Product: C=C/C=C(\S)CC1CO1
Reaction energy: -0.11 eV

Reactant: C=CCC(=S)CC1CO1
Product: C=CC/C(S)=C/C1CO1
Reaction energy: 0.06 eV

Reactant: C=CCC(=S)CC1CO1
Product: C=CCC(=S)CCC=O
Reaction energy: -0.88 eV

Reactant: C=CCC(=S)CC1CO1
Product: C=CCC(=S)CC(C)=O
Reaction energy: -1.24 eV

Reactant: CC1=C=C(C)[C@](C)(F)O[C@H]1C
Product: CC#C/C(C)=C/C.CC(=O)F
Reaction energy: -0.50 eV

Reactant: CC1=C=C(C)[C@](C)(F)O[C@H]1C
Product: CC1=C[C@@]2(C)C[C@@]2(F)O[C@H]1C
Reaction energy: -1.00 eV